Easiest reactions found, calculated (gas phase, no zero-point energy; relative to separate molecules; products apart, ions in contact; closed-shell steps only; ±0.9 kcal/mol)

From C[NH+](C)C/C(CC#N)=N\O
  C[NH+](C)C/C(CC#N)=[NH+]\[O-]   Ea = 59 kcal/mol; ΔE = 9 kcal/mol
  C[NH+](C)CC(CC#N)N=O   Ea = 94 kcal/mol; ΔE = 23 kcal/mol

* * *

From C1=NOCON1.OC1=CCSS1
  O=C1SSCC1C1NOCON1   Ea = 13 kcal/mol; ΔE = -31 kcal/mol
  C1=N[OH+]CO[N-]1.O=C1CCSS1   Ea = 22 kcal/mol; ΔE = 19 kcal/mol
  C1=C(OC2NOCON2)SSC1   Ea = 24 kcal/mol; ΔE = -5 kcal/mol
  C1=NOCO[NH2+]1.[O-]C1=CCSS1   Ea = 27 kcal/mol; ΔE = 25 kcal/mol
  O=C1SSCC1N1CNOCO1   Ea = 44 kcal/mol; ΔE = -29 kcal/mol